Computed reactions and their energies (gas phase, electronic energies; products apart; from a machine-learned potential)

From CC(C)(C)[C@H]1[C@H]2[C@@H]1[C@H]2S(C)(=O)=O

| product | reaction energy (kcal/mol) |
|---|---|
| CC(C)(C)/C=C\C=C/S(C)(=O)=O | -21.1 ± 0.8 |
| CC(C)(C)/C=C/C=C\S(C)(=O)=O | -26.4 ± 0.8 |

---

From N[C@@H]1[C@H]2C[C@@H]12

| product | reaction energy (kcal/mol) |
|---|---|
| C=C/C=C\N | -31.6 ± 0.4 |
| NC=C1CC1 | -10.8 ± 0.3 |
| [NH3+][C@@H]1[C-]2C[C@H]21 | +65.1 ± 0.4 |
| N=C1[C@H]2C[C@@H]12.[H][H] | +33.4 ± 0.4 |